Isomers, calculated energies in kJ/mol (gas phase, no zero-point energy; best shapes found; ±3 kJ/mol)

CC(=S)C(=O)C(=O)OCO  0
CC(=S)C(=O)C1(O)OCO1  102
C=C(S)C(=O)C1(O)OCO1  104
CC(=S)C1(O)OC12OCO2  171

C#CC1(C=C)N=C(C)CS1  0
C=CC1=C=CCC(C)=NS1  45
C#C/C(C=C)=[N+](/[S-])C(=C)C  115
C#CC1(C=C)SN1C(=C)C  147

C/C=C\N=C\c1ccncc1  0
C=C/C=N/Cc1ccncc1  25
C=C/C=N/C=C1/C=CN=CC1  115

CN1C(=O)SC(=O)C1=O  0
C=NC(=O)C(=O)SC=O  195
C=NC(=O)C(=O)OC=S  214
O=C1SC2OCN=C1O2  287